Loss of formaldehyde, calculated reaction energy and barrier (electronic energies, gas phase; products apart; closed-shell steps only; from a machine-learned potential, ±0.6 kcal/mol)

(reaction energy, barrier; kcal/mol)
CN(CO)C(O)=C=O>>C/N=C(/O)C=O.C=O  -4.4  34.0
CCN/C=C/N(C)CO>>C=O.CCN/C=C/NC  20.5  41.9
CCC(O)(CCl)OCO>>C=O.CCC(O)(O)CCl  12.9  48.0
CCC(=O)C(C)(CF)OC>>C=O.CC/C(O)=C(\C)CF  20.9  60.1
CO[C@@H](C(C)=O)[C@H](C)N>>C/C(O)=C/C(C)N.C=O  15.5  60.5
CCC(=O)C(C)(CF)OC>>C=O.CC/C(O)=C(/C)CF  20.4  61.4
CO[C@@H](C(C)=O)[C@H](C)N>>C/C(O)=C\C(C)N.C=O  22.0  63.1
CC1(C=O)CCCCO1>>C=C1CCCCO1.C=O  31.5  87.6
C=C(NC)C(O)COC>>C=O.CC/C(=C\O)NC  15.6  88.8
CC(C)(BO)C#CCO>>C#CC(C)(C)BO.C=O  19.1  89.4
C=C(N)C(=O)C(C)(C)CO>>C=C(N)C(=O)C(C)C.C=O  15.3  89.6
C/C(Cl)=C(/O)CCO>>C/C(O)=C(\C)Cl.C=O  19.1  93.4